Computed reactions, easiest found (gas phase, no zero-point energy; products apart)

Reactant: CC(=S)C(C)C
Product: CC(C)=C(C)S
Reaction energy: 2.0 ± 0.4 kcal/mol
Barrier: 50.6 ± 0.4 kcal/mol

Reactant: CC(=S)C(C)C
Product: C=C(S)C(C)C
Reaction energy: 4.4 ± 0.4 kcal/mol
Barrier: 58.4 ± 0.4 kcal/mol

Reactant: CC(=S)C(C)C
Product: CC1SC1(C)C
Reaction energy: -1.8 ± 0.4 kcal/mol
Barrier: 64.4 ± 0.4 kcal/mol

Reactant: CC(=S)C(C)C
Product: C[C@H]1C[C@@]1(C)S
Reaction energy: 10.6 ± 0.4 kcal/mol
Barrier: 67.0 ± 0.4 kcal/mol

Reactant: CC(=S)C(C)C
Product: C=CC.CC=S
Reaction energy: 28.7 ± 0.4 kcal/mol
Barrier: 69.8 ± 2.0 kcal/mol